[1,5] shift of a group: 10 computed examples (gas phase, electronic energies; closed-shell steps only; machine-learned potential)

barrier, reaction energy in kcal/mol
O=N/C(COCF)=C1\CO1>>O=C1CON=C1COCF  14.8 ± 0.7  -54.3 ± 0.7
CC1(S)C=C([SiH3])C=CO1>>CC1=CC([SiH3])=CC(S)O1  33.2 ± 0.6  -1.9 ± 0.6
O=NC(=S)C1=CC1[SiH3]>>O=NC(S[SiH3])=C1C=C1  33.6 ± 2.1  -16.6 ± 2.1
C[SiH2]C/C(CN)=N\C#N>>C=C(CN)N=C=N[SiH2]C  40.1 ± 0.6  -7.4 ± 0.6
C=C/C(=C\NO)CP>>N=C/C(=C\CO)CP  45.7 ± 0.6  -36.2 ± 0.6
C[C@@]1(Br)N=CC=C[C@@H]1F>>C[C@@H]1C=CN=C(Br)[C@H]1F  56.6 ± 0.6  0.8 ± 0.6
CCC1=C(C)N(C)CC=C1>>CCC1=CC(C)CN=C1C  57.8 ± 0.7  -12.1 ± 0.7
CC1=C(C)C(=O)C(C)N1>>CC(=N)/C(C)=C1/OC1C  61.3 ± 0.6  46.6 ± 0.6
C=C1NCC(C)=C1CCN>>C=C(C)/C(CCN)=C1/CN1  79.7 ± 0.7  40.8 ± 0.7
C/C(=C(/C=O)OC#N)C(C)Cl>>CO/C=C(OC#N)\C(C)=C/Cl  83.2 ± 0.8  21.1 ± 0.8